Calculated reaction path (gas phase, electronic energies; from a machine-learned potential, ±0.5 kcal/mol)

C=C(C)/C(Cl)=C\O → CC(C)=C(Cl)C=O ([1,5] hydrogen shift)

Reactant (Å):
C -0.9 -1.2 0.5
C -0.5 0.0 0.0
C -1.3 0.7 -1.1
C 0.7 0.7 0.5
Cl 0.5 2.4 0.9
C 1.9 0.2 0.6
O 2.2 -1.1 0.3
H -0.3 -1.6 1.4
H -1.7 -1.7 0.1
H -0.7 0.9 -1.9
H -2.1 -0.0 -1.4
H -1.8 1.6 -0.7
H 2.7 0.8 0.9
H 1.4 -1.5 -0.0

Transition state (Å), 23.2 kcal/mol above it:
C -0.5 -1.3 0.2
C -0.4 0.1 0.0
C -1.5 0.8 -0.8
C 0.7 0.8 0.5
Cl 0.7 2.5 0.4
C 1.9 0.1 0.6
O 2.0 -1.2 0.5
H -0.3 -1.7 1.2
H -1.2 -1.9 -0.3
H -1.0 1.5 -1.5
H -2.1 0.0 -1.4
H -2.1 1.3 -0.2
H 2.8 0.7 0.5
H 0.9 -1.5 0.1

Product (Å), at -8.2 kcal/mol:
C -0.4 -1.4 -0.0
C -0.3 0.1 -0.1
C -1.5 0.8 -0.6
C 0.8 0.7 0.2
Cl 0.9 2.5 0.1
C 2.1 0.1 0.7
O 2.2 -1.0 1.0
H -0.5 -1.7 1.0
H -1.2 -1.8 -0.6
H -1.3 1.6 -1.3
H -2.2 0.1 -1.1
H -2.0 1.3 0.2
H 2.9 0.9 0.8
H 0.5 -1.9 -0.4

Bond lengths, start to saddle to product (Å; atoms in order): O7-H14 0.96, 1.25, 2.35; C1-H14 2.37, 1.37, 1.09